Computed reactions, easiest found (gas phase, no zero-point energy; relative to separate molecules; ±3 kJ/mol)

Reactions of C[C@@H]1O[C@]1(C)Cl.N=C=NN=O

| product | reaction energy (kJ/mol) | barrier (kJ/mol) | kind |
|---|---|---|---|
| C[C@]1(Cl)O[C@]1(C)C(=N)/N=N\O | -123 | 159 | addition |
| C[C@@H]1O[C@@]1(Cl)CC(=N)/N=N\O | -108 | 210 | addition |